Computed reactions, easiest found (gas phase, no zero-point energy; reactants and products apart; from a machine-learned potential, ±0.8 kcal/mol)

# CC12O[S+]1[C-]2O.N=CNCCCl

| product | barrier (kcal/mol) | reaction energy (kcal/mol) | kind |
|---|---|---|---|
| C=C1OSC1(O)NCNCCCl | 42 | -4 |  |
| C[C@]1(N/C=N\CCCl)OS[C@@H]1O | 52 | -20 |  |
| C=CNC=N.CC1=C(O)SO1.Cl | 63 | 20 | loss of hydrogen chloride |

# C/C=N\C(=O)CSN

| product | barrier (kcal/mol) | reaction energy (kcal/mol) | kind |
|---|---|---|---|
| C=C/N=C(\O)CSN | 35 | 7 | [1,5] hydrogen shift |
| C/C=N\C(=O)C=S.N | 50 | 13 | loss of ammonia |
| NSCC1=NCCO1 | 70 | 0 |  |
| C=CN=C=O.CSN | 71 | 13 |  |

# CC1CSSN1.O=c1cnos1

| product | barrier (kcal/mol) | reaction energy (kcal/mol) | kind |
|---|---|---|---|
| CC1CSSN1C(=O)/C=N\OS | 39 | 2 |  |
| C[C@H]1CSSN1[C@@]1(O)C=NOS1 | 47 | -1 | addition |
| C[C@H]1CSSN1[C@@H]1NOSC1=O | 57 | -1 | addition |